Loss of acetaldehyde: 6 computed examples (gas phase, electronic energies; products apart; closed-shell steps only; from a machine-learned potential)

barrier, reaction energy in kcal/mol
- C=COC/C=N/C → C=C=NC.CC=O: 63.6 ± 0.5, +10.7 ± 0.5
- C=COC(C)/N=C(\N)C(C)=O → C=C/N=C(\N)C(C)=O.CC=O: 41.6 ± 0.8, +10.7 ± 0.8
- C=CO[C@H]1CC=C(C)[C@H]1O → CC1=CC=CC1O.CC=O: 46.0 ± 0.4, +8.6 ± 0.4
- CC(=O)C1C=CCCC1 → C1=CCCC=C1.CC=O: 62.9 ± 0.4, +27.6 ± 0.4
- CN[C@]1(O)CNO[C@H]1C → CC=O.CNC(=O)CN: 55.0 ± 2.1, -39.0 ± 0.6
- CC(O)OC(=O)/N=C\Cl → CC=O.O=C(O)/N=C\Cl: 20.6 ± 0.6, +14.6 ± 0.6